Lowest calculated barriers found (electronic energies, gas phase; reactants and products apart; closed-shell steps only)

reaction, reaction energy, barrier (eV)
CC(C)(C)C1(N)CC1 -> CCC(=N)C(C)(C)C | -0.61 ± 0.02 | 2.57 ± 0.02
CC(C)(C)C1(N)CC1 -> CC(C)(C)C1([NH3+])[CH-]C1 | 3.08 ± 0.02 | 3.14 ± 0.02
CC(C)(C)C1(N)CC1 -> CC(C)C.N=C1CC1 | 1.38 ± 0.02 | 4.76 ± 0.03
CNCC1(C(=S)Cl)CO1 -> CN1C[C@@]2(CO2)[C@]1(S)Cl | 0.25 ± 0.03 | 1.50 ± 0.03
CNCC1(C(=S)Cl)CO1 -> C=[O+]/C(CNC)=C(\[S-])Cl | 1.26 ± 0.03 | 1.92 ± 0.09
CNCC1(C(=S)Cl)CO1 -> CN/C=C(\CO)C(=S)Cl | -1.21 ± 0.03 | 2.77 ± 0.03
CNCC1(C(=S)Cl)CO1 -> CN/C=C(/CO)C(=S)Cl | -1.25 ± 0.03 | 2.86 ± 0.03
CNCC1(C(=S)Cl)CO1 -> CNCC(=C=S)OCCl | 0.28 ± 0.03 | 3.03 ± 0.03
CP(CP)CCl.N=C[SiH2]CBr -> CP(CCl)CPC(N)[SiH2]CBr | -1.06 ± 0.03 | 1.47 ± 0.03
CP(CP)CCl.N=C[SiH2]CBr -> C=N.PCP(CCl)C[SiH2]CBr | -0.12 ± 0.03 | 3.57 ± 0.03
CCC[C@@]1(C)BC(Cl)=N[C@H]1C -> CCCB1C(Cl)=N[C@@H](C)[C@H]1C | -0.55 ± 0.03 | 1.32 ± 0.03
CCC[C@@]1(C)BC(Cl)=N[C@H]1C -> CC=[N+]=C(Cl)/[BH-]=C(/C)CCC | 1.39 ± 0.03 | 1.62 ± 0.04
CCC[C@@]1(C)BC(Cl)=N[C@H]1C -> CCC/C(C)=B\C(Cl)=N/CC | 1.36 ± 0.03 | 2.35 ± 0.03